Calculated reactions, lowest barriers found (electronic energies, gas phase; products apart; ±2 kJ/mol)

CCC1(Cl)OC1=O

| product | barrier (kJ/mol) | reaction energy (kJ/mol) |
|---|---|---|
| CCC(=O)Cl.[C-]#[O+] | 87 | -102 |
| C/C=C(\Cl)C(=O)O | 162 | -113 |